Addition, calculated (gas phase, electronic energies; relative to separate molecules; closed-shell steps only; from a machine-learned potential)

(reaction energy; kJ/mol)
C=CO.CC(=O)/C=C/C#N>>C/C(O)=C/C(C#N)CC=O  -103 ± 3
N#C/C=C/B(O)O.Oc1ccccc1>>N#C[C@@H](CB(O)O)[C@@H]1C=CC=CC1=O  -15 ± 4
C=C1C(C)P1C.CC(=O)C(C)S>>CC1=C(C[C@@](C)(O)[C@H](C)S)P1C  -44 ± 4
Cl.N#C/C=C\c1ccc(F)cc1>>N#CCC(Cl)c1ccc(F)cc1  -57 ± 4
Cl.N#C/C=C\C(F)F>>N=C(Cl)/C=C\C(F)F  -14 ± 2
C=P.N#C/C=C\C1CO1>>PCN=C=C=CC1CO1  81 ± 3
C=CC1=CNC1.ClC1CONS1>>C/C=C1\CN[C@@H]1[C@@]1(Cl)CONS1  -118 ± 4
N#C/C=C/B(O)O.NN>>N=C(/C=C/B(O)O)NN  -49 ± 3
C#C/C=C\C#N.CCO>>C#CCC(C#N)OCC  -53 ± 3
C#C/C=C\C#N.O>>C#C/C=C\C(=N)O  -34 ± 2